Hydrogen transfer between molecules, calculated reaction energy and barrier (gas phase, no zero-point energy; relative to separate molecules; products in contact)

reaction energy, barrier in eV
C=CC=O.[CH2-][S+](C)C | C=C=C[O-].C[S+](C)C | 0.45 ± 0.03 | 1.06 ± 0.03
CC(=C=O)[N+](=O)[O-].CS | CC(=C=O)[N+](=O)O.C[S-] | 1.96 ± 0.09 | 2.01 ± 0.09
S=C1NNO1.[O-]/C=C1\OC=[S+]1 | O=CC1OC=[S+]1.[S-]C1=NNO1 | -0.13 ± 0.03 | 0.25 ± 0.03
Fc1cnc(Cl)[nH]1.NC1=C2CC12S | Fc1cnc(Cl)[n-]1.[NH2+]=C1[C@@H]2C[C@]12S | -0.76 ± 0.04 | -0.25 ± 0.04
N=C1CP1.NC(=C=S)CCl | N=C1C[P-]1.[NH2+]=C(C=S)CCl | -0.06 ± 0.09 | 0.75 ± 0.09
C=C(C)NNC.O/C(Cl)=C(/F)Br | CN[NH+]=C(C)C.[O-]/C(Cl)=C(/F)Br | -0.53 ± 0.04 | 0.08 ± 0.04